Loss of acetylene, calculated (electronic energies, gas phase; products apart; closed-shell steps only; from a machine-learned potential, ±0.6 kcal/mol)

(reaction energy; kcal/mol)
- C#CC(O)(SCC)C(=C)Cl → C#C.C=C(Cl)C(=O)SCC: 1.3
- C#CN(N)C(C)(C)C → C#C.CC(C)(C)N=N: 13.7
- C#CC(N)(CC)ON=C → C#C.C=NOC(=N)CC: 14.4
- C=CC(C)(C)C(=O)SC → C#C.CSC(O)=C(C)C: 56.4
- C=CC1C(=C=O)C(=O)[BH-]2C[S+]21 → C#C.O=CC1=C[S+]2C[BH-]2C1=O: 43.5
- C=CC(Br)=C=C1CC1 → BrC#CC1CC1.C#C: 40.1